Computed reactions, easiest found (electronic energies, gas phase; relative to separate molecules; closed-shell steps only; ±0.03 eV)

Reactions of C=C1[C@@H](Cl)[C@H]1Cl.CCC#CP
* CCC(=C=P)C[C@@H]1[C@H](Cl)[C@@H]1Cl, energy change -1.74 eV   activation energy 0.92 eV  (addition)
* CCC(=C=P)C[C@H]1[C@H](Cl)[C@@H]1Cl, energy change -1.73 eV   activation energy 0.97 eV  (addition)
Reactions of C#C/C(O)=C(/C)N(C)N
* C=C1C([O-])=C(C)[N+]1(C)N, energy change 0.19 eV   activation energy 2.54 eV
* C=C=C(O)C(=C)N(C)N, energy change -0.11 eV   activation energy 2.75 eV  ([1,5] hydrogen shift)